Calculated reactions, lowest barriers found (gas phase, electronic energies; relative to separate molecules; products apart, ions in contact; closed-shell steps only; from a machine-learned potential)

# Cc1ccc(/C(CF)=N/O)cc1
→ C=C(N=O)c1ccc(C)cc1.F: activation energy 46.3 ± 0.8 kcal/mol   reaction energy 24.4 ± 0.8 kcal/mol  (loss of hydrogen fluoride)

* * *

# N#Cc1ccc(/C(CCF)=N\O)cc1
→ N#CC1=CC/C(=C(/CCF)N=O)C=C1: activation energy 49.7 ± 1.0 kcal/mol   reaction energy 39.9 ± 2.2 kcal/mol  ([1,5] hydrogen shift)

* * *

# FC(=S)OC#CC1=CCCC1
→ C=CC1(C#COC(F)=S)CC1: activation energy 73.3 ± 2.1 kcal/mol   reaction energy 27.8 ± 0.8 kcal/mol  ([1,3] shift of a group)
→ FC(=S)OC#C[C@@H]1[C@@H]2CC[C@H]12: activation energy 85.3 ± 2.1 kcal/mol   reaction energy 31.4 ± 0.8 kcal/mol
→ FC(=S)OC=C=C1C[C@H]2C[C@@H]12: activation energy 92.4 ± 0.8 kcal/mol   reaction energy 19.3 ± 0.8 kcal/mol

* * *

# NCC(N)(Cl)CO
→ NCC(=[NH2+])CO.[Cl-]: activation energy 16.5 ± 0.5 kcal/mol   reaction energy 9.8 ± 0.5 kcal/mol  (dissociation)
→ NC(N)(CO)CCl: activation energy 41.9 ± 0.5 kcal/mol   reaction energy -0.3 ± 0.5 kcal/mol
→ NC[C@H](N)[C@@H](O)Cl: activation energy 51.1 ± 0.5 kcal/mol   reaction energy -0.1 ± 0.5 kcal/mol
→ N.NCC1(Cl)CO1: activation energy 86.6 ± 0.5 kcal/mol   reaction energy 31.3 ± 0.5 kcal/mol  (loss of ammonia)

* * *

# CC(C)C=N.CSC/N=C\N
→ CS/C=N\[C@H](N)[C@H](N)C(C)C: activation energy 40.9 ± 0.8 kcal/mol   reaction energy -15.8 ± 0.8 kcal/mol  (addition)

* * *

# C/C(Cl)=N\O
→ C/C(Cl)=[NH+]\[O-]: activation energy 56.6 ± 0.3 kcal/mol   reaction energy 11.7 ± 0.3 kcal/mol  ([1,2] hydrogen shift)
→ C/C(O)=N\Cl: activation energy 64.5 ± 0.5 kcal/mol   reaction energy -16.8 ± 0.3 kcal/mol
→ CC(Cl)N=O: activation energy 80.8 ± 0.3 kcal/mol   reaction energy 16.2 ± 0.3 kcal/mol  ([1,3] hydrogen shift)
→ C=C(Cl)N=O.[H][H]: activation energy 81.8 ± 0.3 kcal/mol   reaction energy 52.4 ± 0.3 kcal/mol  (loss of hydrogen)
→ C.[O-][N+]#CCl: activation energy 84.2 ± 0.4 kcal/mol   reaction energy 44.7 ± 0.3 kcal/mol  (loss of methane)

* * *

# C=C=COC(C)(C)F
→ C=C(C)F.C=CC=O: activation energy 51.3 ± 0.7 kcal/mol   reaction energy -1.1 ± 0.6 kcal/mol
→ C=C=COC(=C)C.F: activation energy 53.8 ± 0.6 kcal/mol   reaction energy 20.7 ± 0.6 kcal/mol  (loss of hydrogen fluoride)
→ C=C(F)[CH-][O+]=C(C)C: activation energy 65.2 ± 0.6 kcal/mol   reaction energy 32.0 ± 0.6 kcal/mol  ([1,4] shift of a group)
→ C=C(C=O)C(C)(C)F: activation energy 74.4 ± 0.6 kcal/mol   reaction energy -29.5 ± 0.6 kcal/mol  ([1,3] shift of a group)
→ C=C[C@H]1C[C@](C)(F)O1: activation energy 100.9 ± 0.6 kcal/mol   reaction energy -15.5 ± 0.6 kcal/mol

* * *

# C=C[C@]1(C)C[C@@H]1F
→ C=C/C(C)=C(/C)F: activation energy 61.2 ± 0.5 kcal/mol   reaction energy -17.2 ± 0.5 kcal/mol
→ C=CC1(C)C=C1.F: activation energy 79.9 ± 0.5 kcal/mol   reaction energy 34.0 ± 0.5 kcal/mol  (loss of hydrogen fluoride)

* * *

# CC(C)(C)/C(CC1CC1)=N/O
→ C1CC1.C=C(N=O)C(C)(C)C: activation energy 77.0 ± 0.8 kcal/mol   reaction energy 41.8 ± 0.8 kcal/mol
→ CC(C)(C)C1=NOCCCC1: activation energy 84.0 ± 0.8 kcal/mol   reaction energy -12.8 ± 0.8 kcal/mol

* * *

# FC(CS)C1=CCCO1
→ C=S.F/C=C1\CCCO1: activation energy 39.6 ± 0.6 kcal/mol   reaction energy 32.2 ± 0.6 kcal/mol
→ F[C@H]1CS[C@]12CCCO2: activation energy 42.6 ± 0.7 kcal/mol   reaction energy -3.0 ± 0.6 kcal/mol
→ F.S/C=C/C1=CCCO1: activation energy 64.8 ± 0.6 kcal/mol   reaction energy 7.8 ± 0.6 kcal/mol  (loss of hydrogen fluoride)
→ C/C=C\C(=O)C(F)CS: activation energy 65.5 ± 0.6 kcal/mol   reaction energy -2.7 ± 0.6 kcal/mol
→ F.SC/C=C1/C=CCO1: activation energy 72.3 ± 0.6 kcal/mol   reaction energy 6.9 ± 0.6 kcal/mol  (loss of hydrogen fluoride)
→ C=C(F)C1=CCCO1.S: activation energy 77.7 ± 0.7 kcal/mol   reaction energy 17.3 ± 0.6 kcal/mol  (loss of hydrogen sulfide)

* * *

# CC(=N)PC(C)=O
→ C=C([O-])PC(C)=[NH2+]: activation energy 31.8 ± 0.5 kcal/mol   reaction energy 30.5 ± 0.5 kcal/mol  ([1,5] hydrogen shift)
→ CC(=O)/P=C(\C)N: activation energy 36.5 ± 0.5 kcal/mol   reaction energy -3.8 ± 0.5 kcal/mol  ([1,3] hydrogen shift)
→ CC(=N)/P=C(\C)O: activation energy 44.5 ± 0.5 kcal/mol   reaction energy 8.3 ± 0.5 kcal/mol  ([1,3] hydrogen shift)
→ C=C1NC(C)(O)P1: activation energy 56.7 ± 0.5 kcal/mol   reaction energy 13.6 ± 0.5 kcal/mol
→ C=C(O)PC(C)=N: activation energy 67.4 ± 0.5 kcal/mol   reaction energy 10.7 ± 0.5 kcal/mol  ([1,3] hydrogen shift)

* * *

# CC(C)C(=S)C(=O)Cl
→ CC(C)=C1SC1(O)Cl: activation energy 55.5 ± 0.6 kcal/mol   reaction energy 21.0 ± 0.6 kcal/mol
→ CC(C)[C@]12O[C@@]1(Cl)S2: activation energy 60.6 ± 0.6 kcal/mol   reaction energy 59.2 ± 0.6 kcal/mol
→ CC(C)=C(S)C(=O)Cl: activation energy 64.1 ± 0.6 kcal/mol   reaction energy -1.7 ± 0.6 kcal/mol  ([1,3] hydrogen shift)
→ C=CC.OC(Cl)=C=S: activation energy 70.7 ± 0.6 kcal/mol   reaction energy 55.2 ± 0.6 kcal/mol  (loss of propene)